Reactions found by calculation (electronic energies, gas phase; products apart; closed-shell steps only; machine-learned potential, ±0.6 kcal/mol)

CO/C(CC([NH2:1])=[O:2])=N\CC(F)(F)F → CO/C(CC(=[NH:1])[OH:2])=N\CC(F)(F)F ([1,3] hydrogen shift): broken N1–H3; formed O2–H3; activation energy 48.7 kcal/mol, ΔE = 14.1 kcal/mol


FCC/C(=N/[CH3:3])[O:1][CH3:2] → FCCC(N=[CH2:3])=[O:1].[CH4:2] (loss of methane): broken O1–C2, C3–H4; formed C2–H4; activation energy 69.0 kcal/mol, ΔE = 0.9 kcal/mol

C/N=[C:2](/[CH2:1]CF)[O:3]C → CN=[C:2]=[CH:1]CF.C[OH:3] (loss of methanol): broken C1–H4, C2–O3; formed O3–H4; activation energy 70.2 kcal/mol, ΔE = 33.1 kcal/mol

C/N=[C:1](/CCF)[O:2][CH3:3] → C/N=[CH:1]/CCF.[O:2]=[CH2:3] (loss of formaldehyde): broken C1–O2, C3–H4; formed C1–H4; activation energy 81.4 kcal/mol, ΔE = 19.9 kcal/mol